Calculated reactions and barriers (gas phase, electronic energies; ±2 kcal/mol)

CC/C(ON=[CH2:1])=C(\F)N=[S:2] → CCC1=C(F)N=[S+:2][CH2:1][N-]O1 (ring closure (ring of 7)): formed C1–S2; barrier 13.1 kcal/mol   energy change 10.9 kcal/mol